Calculated barriers (gas phase, no zero-point energy; relative to separate molecules; closed-shell steps only)

C1=[N:1][SiH2]CC[CH2:2]1 → C1=[CH:2]CC[SiH2][NH:1]1 (rearrangement): broken C2–H3; formed N1–H3; barrier 76.3 ± 0.4 kcal/mol

C1[SiH2]N=[CH:1][CH2:3][CH2:2]1 → C([SiH2]N=[CH2:1])[CH:2]=[CH2:3] (rearrangement): broken C1–C3, C2–H4; formed C1–H4; barrier 78.5 ± 0.5 kcal/mol

C1C[CH:1]=[N:2][SiH2:3]C1 → C(C[C:1]#[N:2])C[SiH3:3] (rearrangement): broken C1–H4, N2–Si3; formed Si3–H4; barrier 80.5 ± 0.4 kcal/mol

C1=N[SiH2:1][CH2:2]C[CH2:3]1 → C(/N=[SiH2:1])=[CH:3]/C[CH3:2] (rearrangement): broken Si1–C2, C3–H4; formed C2–H4; barrier 93.2 ± 0.4 kcal/mol

C1=N[SiH2:1][CH2:2]C[CH2:3]1 → C(=N/[SiH3:1])/[CH:3]1C[CH2:2]1 (rearrangement): broken Si1–C2, C3–H4; formed Si1–H4, C2–C3; barrier 111.1 ± 2.0 kcal/mol


C=CC(C(O)=[C:1]=C)=[C:2]=N → C=CC1=C(O)[C:1](=C)[C:2]1=N (ring closure (ring of 4)): formed C1–C2; barrier 17.4 ± 0.6 kcal/mol

C=CC(=C=[NH:2])C(O)=[C:1]=C → C=CC1=C(O)[C:1](=C)[NH:2][C]1 (ring closure (ring of 5)): formed C1–N2; barrier 27.9 ± 0.6 kcal/mol

C=C[C:3](=C=[NH:4])C(O)=[C:2]=[CH2:1] → C=C[C:3]1(C#[N:4])C(O)=[C:2]1[CH3:1] (rearrangement): broken N4–H5; formed C1–H5, C2–C3; barrier 33.0 ± 0.6 kcal/mol

C=CC(=C=N)C(=[C:1]=C)[OH:2] → C=CC(=C=N)C([CH:1]=C)=[O:2] ([1,3] hydrogen shift): broken O2–H3; formed C1–H3; barrier 40.6 ± 0.6 kcal/mol


O=C(Cl)[C:1]1(C(F)=S)[CH2:2][CH2:3][O:4]1 → O=C(Cl)[C:1](C(F)=S)=[CH2:2].[CH2:3]=[O:4] (retro-[2+2] cycloaddition): broken C1–O4, C2–C3; barrier 51.7 ± 2.1 kcal/mol

O=[C:1]([Cl:2])[C:3]1(C(F)=S)CC[O:4]1 → O=[C:1]1[C:3](C(F)=S)([Cl:2])CC[O:4]1 (rearrangement): broken C1–Cl2, C3–O4; formed C1–O4, Cl2–C3; barrier 54.9 ± 0.7 kcal/mol

O=C(Cl)[C:1]1([C:2](F)=[S:3])CC[O:4]1 → O=C(Cl)[C@@:1]12CC[O:4][C@:2]1(F)[S:3]2 (rearrangement): broken C1–O4; formed C1–S3, C2–O4; barrier 57.7 ± 2.1 kcal/mol

O=C(Cl)C1([C:1](F)=S)C[CH2:2]O1 → O=C(Cl)[C@]1([C@H:1](F)[S-])C[CH:2]=[O+]1 ([1,4] hydrogen shift): broken C2–H3; formed C1–H3; barrier 63.0 ± 0.8 kcal/mol

O=C(Cl)[C:1]1(C(F)=S)[CH2:2][CH2:3][O:4]1 → O=C(Cl)[C:1](C(F)=S)=[O:4].[CH2:2]=[CH2:3] (retro-[2+2] cycloaddition): broken C1–C2, C3–O4; barrier 67.3 ± 0.7 kcal/mol


FC#C[C-]1[CH:1]2[O:2][S+:3]12.O=C(Cl)C1=[CH:4]S1 → [O-]/C(Cl)=C1\S[CH:4]1/[S+:3]=C(\C#CF)[CH:1]=[O:2] (two become one): broken C1–S3, O2–S3; formed S3–C4; barrier 1.8 ± 0.9 kcal/mol

F[C:1]#C[C-]1[CH:2]2O[S+:3]12.O=C(Cl)[C:4]1=[CH:5]S1 → O=C(Cl)[C@@:4]12S[C@@H:5]1[C@@H:2]1O[S:3]C1=C=[C:1]2F (two become one): broken C2–S3; formed C1–C4, C2–C5; barrier 7.2 ± 0.9 kcal/mol

F[C:1]#[C:2][C-]1C2O[S+]12.O=C(Cl)[C:3]1=C[S:4]1 → O=C(Cl)[C:3]12[CH-][S+:4]1[C:2]([C-]1C3O[S+]13)=[C:1]2F ([2+2] cycloaddition): formed C1–C3, C2–S4; barrier 7.6 ± 0.9 kcal/mol

Cl[C:5](C1=CS1)=[O:4].F[C:1]#C[C-]1[CH:2]2O[S+:3]12 → F[C:1]1=C=C2[C@H:2](O[S:3]2)[O:4][C@@:5]1(Cl)C1=CS1 (two become one): broken C2–S3; formed C1–C5, C2–O4; barrier 25.0 ± 0.9 kcal/mol